Easiest reactions found, calculated (gas phase, no zero-point energy; reactants and products apart; closed-shell steps only)

COC/C=C/N(C)O

| product | reaction energy (kJ/mol) | barrier (kJ/mol) |
|---|---|---|
| C=CCN(C)O.C=O | 51 ± 2 | 224 ± 2 |
| C=N/C=C/COC.O | -92 ± 2 | 266 ± 2 |
| C=C=CN(C)O.CO | 124 ± 2 | 321 ± 2 |
| [CH2-]/[N+](O)=C/CCOC | 117 ± 2 | 323 ± 3 |

* * *

CC(=O)/C(=C/O)C(C)C

| product | reaction energy (kJ/mol) | barrier (kJ/mol) |
|---|---|---|
| CC1=C(C(C)C)C(O)O1 | 94 ± 2 | 172 ± 2 |
| C.C/C=C(/C=O)C(C)=O | 55 ± 2 | 263 ± 2 |
| C.C/C=C(\C=O)C(C)=O | 61 ± 2 | 266 ± 2 |
| CC(=O)C(C=O)C(C)C | -14 ± 2 | 271 ± 2 |
| C=C(O)/C(=C/O)C(C)C | 61 ± 2 | 273 ± 2 |
| CC(C)C1(CO)CC1=O | 131 ± 2 | 314 ± 2 |

* * *

C=C(C)CCC(C=S)CNO

| product | reaction energy (kJ/mol) | barrier (kJ/mol) |
|---|---|---|
| C=C(C)CC[C@H]1CNO[C@@H]1S | -48 ± 3 | 130 ± 3 |
| C=C(C)CC/C=C\S.C=NO | 55 ± 3 | 150 ± 3 |
| C=C(C)CC/C(=C/S)CNO | 0 ± 3 | 260 ± 3 |
| C=C(C)CCC(C=N)C=S.O | -100 ± 3 | 261 ± 3 |
| CC1(C)CC[C@H](C=S)[C@@H]1NO | -70 ± 3 | 381 ± 3 |

* * *

CC1=C(C)OCCC1

| product | reaction energy (kJ/mol) | barrier (kJ/mol) |
|---|---|---|
| C=C.C=C(C)C(C)=O | 107 ± 1 | 227 ± 1 |
| C=CC/C(C)=C(/C)O | 56 ± 1 | 338 ± 1 |
| C=C=C(C)CCCO | 128 ± 1 | 340 ± 1 |
| C/C=C(\C)CCC=O | 31 ± 1 | 423 ± 1 |
| CC(C)=C1CCCO1 | 14 ± 1 | 529 ± 1 |

* * *

C[C@H]1CO[C@](C)(Cl)O1

| product | reaction energy (kJ/mol) | barrier (kJ/mol) |
|---|---|---|
| C=C1OCC(C)O1.Cl | 95 ± 2 | 114 ± 2 |
| CC(=O)OCC(C)Cl | -48 ± 2 | 235 ± 2 |
| CC(=O)OC(C)CCl | -50 ± 2 | 238 ± 2 |
| C=CCOC(C)(O)Cl | 68 ± 2 | 284 ± 2 |
| C[C@H]1CO[C@H](CCl)O1 | 43 ± 2 | 291 ± 3 |
| C=C(Cl)OC(C)CO | 102 ± 2 | 315 ± 2 |
| C=C(Cl)OCC(C)O | 92 ± 2 | 321 ± 2 |
| CC(=O)Cl.CC(C)=O | 7 ± 2 | 356 ± 2 |

* * *

CC(=O)C(=O)F

| product | reaction energy (kJ/mol) | barrier (kJ/mol) |
|---|---|---|
| CC(=O)F.[C-]#[O+] | -18 ± 2 | 183 ± 2 |
| C=C=O.F.[C-]#[O+] | 115 ± 2 | 255 ± 2 |
| C=C(O)C(=O)F | 12 ± 2 | 302 ± 2 |

* * *

C=CC(C(C)C)C(C)C

| product | reaction energy (kJ/mol) | barrier (kJ/mol) |
|---|---|---|
| CC(C)[C@H]1CCC[C@@H]1C | -70 ± 2 | 450 ± 2 |

* * *

BCC(PN)C(=C)O

| product | reaction energy (kJ/mol) | barrier (kJ/mol) |
|---|---|---|
| C/C(O)=C\C[BH2-][PH]#[NH+] | 60 ± 2 | 161 ± 2 |
| BCC(PN)C(C)=O | -48 ± 2 | 234 ± 2 |
| B=C.C/C(O)=C/PN | 136 ± 2 | 300 ± 3 |

* * *

N/C(O)=C/CS.O=CC(O)Cl

| product | reaction energy (kJ/mol) | barrier (kJ/mol) |
|---|---|---|
| N=C(O)[C@H](CS)[C@H](O)[C@@H](O)Cl | -99 ± 3 | 31 ± 3 |
| N=C(O)[C@H](CS)OC[C@H](O)Cl | -49 ± 3 | 195 ± 3 |

* * *

NC1CNC(S)=C=N1

| product | reaction energy (kJ/mol) | barrier (kJ/mol) |
|---|---|---|
| NC1CNC(=S)C=N1 | -228 ± 2 | 56 ± 2 |
| C=CN.N#CC(=N)S | -85 ± 2 | 80 ± 2 |
| N#C[C@]1(S)NC[C@@H]1N | -133 ± 2 | 105 ± 9 |
| NC1C[NH2+]C([S-])=C=N1 | 65 ± 3 | 140 ± 2 |
| C=N.N/C=N/C#CS | 41 ± 2 | 148 ± 3 |

* * *

CC1=C(O)C(C)(O)CO1

| product | reaction energy (kJ/mol) | barrier (kJ/mol) |
|---|---|---|
| C[C@H]1OC[C@](C)(O)C1=O | -38 ± 2 | 261 ± 2 |
| C[C@H]1OC[C@]2(C)O[C@]12O | 36 ± 2 | 283 ± 2 |
| CC/C(O)=C(/O)C(C)=O | -34 ± 2 | 324 ± 2 |
| C.CC1=C(O)C(=O)CO1 | 0 ± 2 | 369 ± 2 |
| CO/C(C)=C(/O)C(C)=O | 10 ± 2 | 370 ± 2 |

* * *

C=C(C)COC(=C)NO

| product | reaction energy (kJ/mol) | barrier (kJ/mol) |
|---|---|---|
| C=C(C)CCC(=O)NO | -136 ± 3 | 136 ± 3 |
| C=C(C)COC(=N)CO | -191 ± 3 | 187 ± 9 |
| C=C(C)C[OH+]C(=C)[N-]O | 245 ± 3 | 263 ± 3 |
| C#CNO.C=C(C)CO | 179 ± 3 | 350 ± 3 |